Isomers by computed energy, kcal/mol (gas phase, electronic energies; best shapes found; machine-learned potential, ±0.8 kcal/mol)

| isomer | energy |
|---|---|
| COCC(=O)C1=COC(Cl)O1 | 0.0 |
| COCC1=C(C=O)OC(Cl)O1 | 0.9 |
| CO/C=C(/O)C1=COC(Cl)O1 | 8.7 |